Calculated reaction path (gas phase, electronic energies; ±0.03 eV)

CB(S)C1(C(C)C)CC1 → CBS.CC(C)C1=CC1

24
reactant, positions in Å
C 2.43 -0.60 0.36
B 0.98 -1.14 0.64
S 0.72 -2.78 1.34
C -0.28 -0.26 0.37
C -0.12 0.89 -0.62
C -0.11 0.33 -2.04
C -1.16 2.00 -0.51
C -1.65 -0.89 0.50
C -1.14 -0.07 1.63
H 2.58 0.36 0.86
H 3.22 -1.28 0.68
H 2.56 -0.41 -0.70
H 2.00 -3.11 1.51
H 0.85 1.35 -0.43
H 0.63 -0.46 -2.16
H 0.10 1.11 -2.77
H -1.09 -0.10 -2.28
H -0.99 2.74 -1.29
H -2.18 1.62 -0.63
H -1.10 2.52 0.45
H -1.72 -1.97 0.63
H -2.44 -0.47 -0.10
H -1.58 0.91 1.78
H -0.83 -0.57 2.53

24
transition state, 2.68 eV above the reactant
C 2.18 -0.03 0.93
B 0.87 -0.89 1.20
S 0.69 -2.57 0.36
C -0.52 0.09 0.32
C -0.17 0.78 -0.96
C 0.07 -0.21 -2.09
C -1.31 1.73 -1.31
C -1.73 -0.56 0.95
C -0.67 0.23 1.64
H 2.10 1.00 1.29
H 3.02 -0.49 1.44
H 2.45 0.02 -0.13
H 0.66 -3.32 1.46
H 0.74 1.37 -0.79
H 0.92 -0.86 -1.88
H 0.26 0.32 -3.02
H -0.80 -0.85 -2.22
H -1.09 2.26 -2.23
H -2.24 1.18 -1.46
H -1.47 2.47 -0.52
H -1.74 -1.64 1.05
H -2.69 -0.07 0.82
H -0.48 0.84 2.50
H 0.64 -1.06 2.38

24
product, 2.31 eV relative to the reactant
C 2.60 -0.42 0.87
B 1.65 -1.49 1.50
S 1.09 -2.86 0.50
C -0.89 0.49 0.33
C -0.44 1.09 -0.94
C -0.13 0.00 -1.96
C -1.53 2.03 -1.48
C -1.90 -0.48 0.91
C -0.85 0.34 1.62
H 2.27 0.58 1.13
H 3.60 -0.54 1.32
H 2.71 -0.49 -0.21
H 0.39 -3.52 1.44
H 0.46 1.67 -0.74
H 0.65 -0.67 -1.60
H 0.20 0.44 -2.90
H -1.02 -0.60 -2.16
H -1.22 2.46 -2.43
H -2.45 1.47 -1.64
H -1.74 2.83 -0.78
H -1.74 -1.55 0.78
H -2.94 -0.19 0.97
H -0.43 0.59 2.57
H 1.34 -1.47 2.65

Bond lengths, start to saddle to product (Å; atoms in order): B2–C4 1.56, 1.91, 3.43; C9–H24 1.08, 1.98, 3.03; B2–H24 2.68, 1.21, 1.19